Lowest calculated barriers found (gas phase, no zero-point energy; reactants and products apart; closed-shell steps only)

Reactions of C=C([C@@H](C)CCl)[C@H](C)N
→ C=C(C)C(=C)C(C)N.Cl: activation energy 60.2 ± 0.6 kcal/mol, energy change 15.3 ± 0.6 kcal/mol  (loss of hydrogen chloride)
→ C=CC(=C)C(C)CCl.N: activation energy 73.8 ± 0.6 kcal/mol, energy change 14.2 ± 0.6 kcal/mol  (loss of ammonia)
→ C[C@@H](CCl)[C@]1(C)N[C@H]1C: activation energy 75.6 ± 0.6 kcal/mol, energy change 7.2 ± 0.6 kcal/mol
→ C[C@H]1[C@H](Cl)[C@]1(C)[C@H](C)N: activation energy 80.1 ± 2.1 kcal/mol, energy change 7.7 ± 0.6 kcal/mol

---

Reactions of C=C(N)C(C)F.O=NC1NN1
→ CC(F)C(=N)CN(O)C1NN1: activation energy 17.0 ± 0.8 kcal/mol, energy change -25.7 ± 0.8 kcal/mol  (addition)
→ C[C@H](F)[C@@H](N)CN1N[C@H]1N=O: activation energy 72.0 ± 0.8 kcal/mol, energy change -13.0 ± 0.8 kcal/mol  (addition)

---

Reactions of CCC(N)(CCN)SC
→ CCC(=N)CCN.CS: activation energy 48.2 ± 0.6 kcal/mol, energy change 17.5 ± 0.6 kcal/mol  (loss of methanethiol)
→ CCC([NH3+])([CH-]CN)SC: activation energy 74.8 ± 0.6 kcal/mol, energy change 72.6 ± 0.6 kcal/mol  ([1,3] hydrogen shift)
→ C.NCCC1(N)CCS1: activation energy 96.2 ± 2.1 kcal/mol, energy change 14.3 ± 0.6 kcal/mol  (loss of methane)
→ CCC(C)(N)SCCN: activation energy 96.9 ± 0.6 kcal/mol, energy change -0.7 ± 0.6 kcal/mol
→ CCC(=N)SC.CCN: activation energy 101.3 ± 0.6 kcal/mol, energy change 13.1 ± 0.6 kcal/mol
→ CC.CSC(=N)CCN: activation energy 103.0 ± 0.6 kcal/mol, energy change 11.8 ± 0.6 kcal/mol  (loss of ethane)

---

Reactions of CC[C@]1(Cl)CC[C@H]1F
→ CCC1=CCC1F.Cl: activation energy 59.7 ± 0.6 kcal/mol, energy change 22.5 ± 0.6 kcal/mol  (loss of hydrogen chloride)
→ CCC1(C(F)Cl)CC1: activation energy 66.2 ± 0.6 kcal/mol, energy change 4.2 ± 0.6 kcal/mol